Calculated reactions, lowest barriers found (electronic energies, gas phase; relative to separate molecules; ±0.8 kcal/mol)

From C#COC1CC1.CNOC1C=N1

| product | barrier (kcal/mol) | reaction energy (kcal/mol) | kind |
|---|---|---|---|
| CNOC1=NC1/C=C/OC1CC1 | 32.0 | -51.6 | addition |